Easiest computed reactions found for CC(=C=O)C(F)F, by partner (gas phase, no zero-point energy; relative to separate molecules; closed-shell steps only; from a machine-learned potential, ±3 kJ/mol)

hydroxyborane: BC(C)(C(=O)O)C(F)F, barrier 50 kJ/mol, ΔE -14 kJ/mol
boron trifluoride: CC(B(F)F)(C(=O)F)C(F)F, barrier 74 kJ/mol, ΔE 18 kJ/mol
hydrogen chloride: CC(C(=O)Cl)C(F)F, barrier 90 kJ/mol, ΔE -116 kJ/mol
hydrogen fluoride: CC(C(=O)F)C(F)F, barrier 131 kJ/mol, ΔE -130 kJ/mol
phosphine: CC(P)(C=O)C(F)F, barrier 171 kJ/mol, ΔE -101 kJ/mol
trimethylphosphine: CC(=O)C(C)(C(F)F)P(C)C, barrier 250 kJ/mol, ΔE -118 kJ/mol